Loss of chloride, calculated barrier and reaction energy (gas phase, electronic energies; products in contact; closed-shell steps only)

barrier, reaction energy in kJ/mol
C=CC([O-])(C=C)CCl>>C=COC(=C)C=C.[Cl-]  152 ± 3  -93 ± 3
C=CC([O-])(C=C)CCl>>C=CC1(C=C)CO1.[Cl-]  165 ± 3  -61 ± 3
N#C[CH-]Cl>>C1=CN=1.[Cl-]  349 ± 8  143 ± 1
ClN1C=CCC1>>C=CC=[N+]=C.[Cl-]  224 ± 2  108 ± 2